Calculated barriers (electronic energies, gas phase; relative to separate molecules; closed-shell steps only; from a machine-learned potential)

CC(=O)CC(O)C(=O)O

| product | barrier (kcal/mol) | kind |
|---|---|---|
| C[C@]1(O)C[C@@H](O)C(=O)O1 | 42.5 ± 0.4 |  |
| C[C@]1(O)C[C@H](O)C(=O)O1 | 44.2 ± 0.4 |  |
| CC1=CC(O)C(O)(O)O1 | 55.5 ± 0.4 |  |
| C[C@]1(O)C[C@H](C(=O)O)O1 | 56.7 ± 0.4 |  |
| CC1(O)CC(O)=C(O)O1 | 57.3 ± 0.4 |  |
| CC(=O)CC=O.O.[C-]#[O+] | 62.4 ± 0.4 |  |
| C/C(O)=C/C(O)C(=O)O | 62.9 ± 0.4 |  |
| C=C(O)CC(O)C(=O)O | 72.6 ± 0.4 | [1,3] hydrogen shift |
| CC(=O)CC(O)=C(O)O | 81.9 ± 0.4 | [1,3] hydrogen shift |
| CC(=O)CCO.O=C=O | 83.5 ± 0.4 | loss of carbon dioxide |
| CC(C)=O.O=CC(=O)O | 101.1 ± 0.4 | loss of acetone |

* * *

C=C=CCC=C.C=CN(C)C

| product | barrier (kcal/mol) | kind |
|---|---|---|
| C=C/C=C/C(=C)C(C)N(C)C | 31.7 ± 0.8 | addition |
| C=C=C/C=C/CC(C)N(C)C | 37.0 ± 0.8 | addition |
| C=CCC#CCC(C)N(C)C | 42.1 ± 0.8 | addition |

* * *

C=C=CC#N.CN=[N+]=[N-]

| product | barrier (kcal/mol) | kind |
|---|---|---|
| C=C1C(C#N)N=NN1C | 17.0 ± 0.6 | [3+2] cycloaddition |
| CN1N=NC/C1=C/C#N | 17.6 ± 0.6 | [3+2] cycloaddition |
| CN1C/C(=C\C#N)N=N1 | 18.2 ± 0.6 | [3+2] cycloaddition |
| CN1N=NC/C1=C\C#N | 18.4 ± 0.6 | [3+2] cycloaddition |
| C=C=Cc1nnnn1C | 25.0 ± 0.6 | [3+2] cycloaddition |

* * *

C=C=Cc1cccs1.c1ccncc1

| product | barrier (kcal/mol) | kind |
|---|---|---|
| C=C1[C@H]2C=C[C@H](C=N2)[C@H]1c1cccs1 | 26.6 ± 1.1 | [4+2] cycloaddition |

* * *

O[C@]1(Cl)C[C@@H]1F

| product | barrier (kcal/mol) | kind |
|---|---|---|
| C=C(O)C(F)Cl | 47.4 ± 0.5 |  |
| Cl.O=C1CC1F | 50.6 ± 0.4 | loss of hydrogen chloride |
| Cl.OC1=CC1F | 61.9 ± 0.4 | loss of hydrogen chloride |
| O[C@@]1(F)C[C@H]1Cl | 76.7 ± 0.4 |  |

* * *

CC(O)B(O)O

| product | barrier (kcal/mol) | kind |
|---|---|---|
| C=CB(O)O.O | 59.1 ± 0.4 | loss of water |
| C.O=CB(O)O | 93.8 ± 0.4 | loss of methane |
| CC(=O)B(O)O.[H][H] | 97.7 ± 0.5 | loss of hydrogen |
| CC=O.OBO | 100.7 ± 0.4 | loss of acetaldehyde |

* * *

CC/C(Cl)=N\Br.CCNSCO

| product | barrier (kcal/mol) | kind |
|---|---|---|
| CC/C(=N\Br)N(CC)SCO.Cl | 27.8 ± 0.9 |  |

* * *

CPC[C@H]1[C@@H]2[C@@H](CP2C)N1C

| product | barrier (kcal/mol) | kind |
|---|---|---|
| C/N=C\CP(C)/C=C\CPC | 60.7 ± 2.1 |  |
| C/N=C/CP(C)/C=C\CPC | 62.6 ± 2.1 |  |
| CN[C@@H]1CP(C)[C@@H]1/C=C/PC | 65.8 ± 0.8 |  |
| CP/C=C/N(C)C1CP(C)C1 | 92.9 ± 0.8 |  |